Computed reactions and their energies (electronic energies, gas phase; products apart; ±3 kJ/mol)

# C/N=C(C)/C(COCO)=N\N
1. CN/C(C)=C(/COCO)N=N; ΔE 13 kJ/mol  ([1,5] hydrogen shift)
2. C=C(NN)/C(C)=N/C.O=CO; ΔE -17 kJ/mol  (loss of formic acid)

# COC(=O)CS(N)(=O)=O
1. COC(=O)CS(=N)(=O)O; ΔE 96 kJ/mol  ([1,3] hydrogen shift)
2. CO/C(O)=C/S(N)(=O)=O; ΔE 72 kJ/mol
3. COC(=O)C=S(N)(=O)O; ΔE 149 kJ/mol  ([1,3] hydrogen shift)
4. C=S(N)(=O)OC(=O)OC; ΔE 197 kJ/mol  ([1,3] shift of a group)